Loss of acetic acid: 6 computed examples (electronic energies, gas phase; products apart; closed-shell steps only; ±4 kJ/mol)

reaction energy in kJ/mol
CC(=O)ONC(C(N)=O)C(=O)O | CC(=O)O.N=C(C(N)=O)C(=O)O | -100
CC(=O)NC(OC(C)=O)C(=O)O | CC(=O)/N=C/C(=O)O.CC(=O)O | 107
CC(=O)ONC(C(=O)O)c1ccc(N)cc1 | CC(=O)O.N=C(C(=O)O)c1ccc(N)cc1 | -110
CC(=O)ONC(B(O)O)C(=O)O | CC(=O)O.O=C(O)/C=N/B(O)O | -122
CC(=O)ONC(CC(=O)O)C(=O)O | CC(=O)O.N=C(CC(=O)O)C(=O)O | -106
CC(=O)ONC(Br)C(=O)O | CC(=O)O.N=C(Br)C(=O)O | -108